Calculated reaction energies (gas phase, no zero-point energy; reactants and products apart; closed-shell steps only; from a machine-learned potential, ±0.7 kcal/mol)

reactant: COCC[C:1]#[N:2].C[P:3](C)[CH3:4]
product: COCC/[C:1](=[N:2]/[P:3](C)C)[CH3:4]
bonds: broken P3–C4; formed C1–C4, N2–P3
reaction energy: -9.5 kcal/mol

reactant: COCC[C:1]#[N:2].CP(C)[CH3:3]
product: COCC[C:1](=[NH:2])[CH2:3]P(C)C
bonds: broken C3–H4; formed C1–C3, N2–H4
reaction energy: -5.7 kcal/mol

reactant: C[P:3](C)[CH3:2].N#CCCO[CH3:1]
product: C[P:3](C)[CH2:1]OCCC#N.[CH4:2]
bonds: broken C1–H4, C2–P3; formed C1–P3, H4–C2
reaction energy: -1.9 kcal/mol

reactant: C[C:1](C)([F:2])[CH2:3]N(N)CCP
product: C[C:1](C)=[CH:3]N(N)CCP.[FH:2]
bonds: broken C1–F2, C3–H4; formed F2–H4
reaction energy: 15.8 kcal/mol

reactant: C[C:1](C)([F:2])[CH2:3][N:4](N)CCP
product: C[C:1](C)([CH2:3][F:2])[N:4](N)CCP
bonds: broken C1–F2, C3–N4; formed C1–N4, F2–C3
reaction energy: 7.6 kcal/mol

reactant: CC(C)(F)[CH2:1][N:2](CCP)[NH2:3]
product: CC(C)(F)/[CH:1]=[N:2]/CCP.[NH3:3]
bonds: broken C1–H4, N2–N3; formed N3–H4
reaction energy: -10.7 kcal/mol